Calculated reactions and barriers (gas phase, no zero-point energy; products apart; closed-shell steps only; from a machine-learned potential)

C[CH2:1][CH:2]1CCOC[O:3]1>>C/[CH:1]=[CH:2]/CCOC[OH:3]
broken C1-H4, C2-O3; formed O3-H4
reaction energy 57 ± 1 kJ/mol, activation energy 294 ± 1 kJ/mol

C[CH2:1][CH:2]1CCOC[O:3]1>>C/[CH:1]=[CH:2]\CCOC[OH:3]
broken C1-H4, C2-O3; formed O3-H4
reaction energy 59 ± 1 kJ/mol, activation energy 305 ± 1 kJ/mol

CC[CH:1]1[CH2:2][CH2:3][O:4][CH2:5][O:6]1>>CC[CH:1]=[CH2:2].[CH2:3]=[O:4].[CH2:5]=[O:6]
broken C1-O6, C2-C3, O4-C5
reaction energy 214 ± 1 kJ/mol, activation energy 324 ± 1 kJ/mol

CC[CH:1]1[CH2:2]COC[O:3]1>>CC/[CH:1]=[CH:2]/COC[OH:3]
broken C1-O3, C2-H4; formed O3-H4
reaction energy 61 ± 1 kJ/mol, activation energy 341 ± 1 kJ/mol

CCC1C[CH2:1][O:2][CH2:3]O1>>CCC(C[CH3:1])O[CH:3]=[O:2]
broken C1-O2, C3-H4; formed C1-H4
reaction energy -64 ± 1 kJ/mol, activation energy 377 ± 9 kJ/mol

CC[CH:1]1CCO[CH2:2][O:3]1>>CC[C:1](CCO[CH3:2])=[O:3]
broken C1-H4, C2-O3; formed C2-H4
reaction energy 14 ± 1 kJ/mol, activation energy 426 ± 9 kJ/mol

CCC(NC[S:2][SH:3])=[CH2:1]>>CC/C(=[NH+]\C[S-:2])[CH2:1][SH:3]
broken S2-S3; formed C1-S3
reaction energy 87 ± 3 kJ/mol, activation energy 248 ± 9 kJ/mol

CCC(=[CH2:1])[NH:2]CSS>>CC/C([CH3:1])=[N:2]\CSS
broken N2-H3; formed C1-H3
reaction energy -11 ± 2 kJ/mol, activation energy 266 ± 2 kJ/mol

CC1=C2SCO[C:1]2(ON)[CH2:2]1>>CC(C1=[C:1](ON)OCS1)=[CH2:2]
broken C1-C2
reaction energy -51 ± 3 kJ/mol, activation energy 157 ± 3 kJ/mol

C[C:1]1=C2SCOC2(O[NH2:2])C1>>C[C@@H:1]1C[C@]2(O[NH-:2])OC[S+]=C21
broken N2-H3; formed C1-H3
reaction energy 165 ± 9 kJ/mol, activation energy 222 ± 3 kJ/mol

CC1=C2SCO[C:1]2([O:2]N)[CH2:3]1>>CC1=C2SCO[C:1]2=[CH:3]1.N[OH:2]
broken C1-O2, C3-H4; formed O2-H4
reaction energy 247 ± 3 kJ/mol, activation energy 346 ± 3 kJ/mol

CCC[C@H](C#CO)S[C@H:1]1[CH2:2][S:3]1>>CCCC(C#CO)S[CH2:1][CH:2]=[S:3]
broken C1-S3, C2-H4; formed C1-H4
reaction energy 1 ± 3 kJ/mol, activation energy 199 ± 3 kJ/mol

CC=[C:1]=C(C)/N=C\[CH3:2]>>C/C=[CH:1]/C(C)=N\C=[CH2:2]
broken C2-H3; formed C1-H3
reaction energy -66 ± 2 kJ/mol, activation energy 122 ± 2 kJ/mol

CC=[C:1]=C(C)/N=C\[CH3:2]>>C/C=[CH:1]\C(C)=N/C=[CH2:2]
broken C2-H3; formed C1-H3
reaction energy -59 ± 2 kJ/mol, activation energy 123 ± 2 kJ/mol

CC=[C:1]=C(C)/N=[CH:2]\C>>C/C=[C:1]1\C(C)=N[CH:2]1C
formed C1-C2
reaction energy -55 ± 2 kJ/mol, activation energy 141 ± 2 kJ/mol

CC(/N=[CH:3]\C)=[C:2]=C[CH3:1]>>C/C(=N/[CH2:3]C)[C:2]1=C[CH2:1]1
broken C1-H4; formed C1-C2, C3-H4
reaction energy 79 ± 2 kJ/mol, activation energy 252 ± 3 kJ/mol

CC=C=[C:1](/N=C\[CH3:3])[CH3:2]>>CC=C=[C:1]=NC=[CH2:3].[CH4:2]
broken C1-C2, C3-H4; formed C2-H4
reaction energy 115 ± 2 kJ/mol, activation energy 351 ± 2 kJ/mol

CC[C@@H:1]1N[C@H:2]1N=O>>CC/[CH:1]=[NH+]\[CH:2]=N\[O-]
broken C1-C2
reaction energy 27 ± 2 kJ/mol, activation energy 132 ± 2 kJ/mol

CC[C@@H:1]1N[C@H:2]1N=O>>CC/[CH:1]=[NH+]/[CH:2]=N\[O-]
broken C1-C2
reaction energy -2 ± 2 kJ/mol, activation energy 148 ± 9 kJ/mol

C[CH2:1][C@H:2]1[C@H](N=O)[NH:3]1>>C/[CH:1]=[CH:2]\C(N=O)[NH2:3]
broken C1-H4, C2-N3; formed N3-H4
reaction energy -36 ± 2 kJ/mol, activation energy 315 ± 2 kJ/mol

CN(C)C(=[CH2:1])[CH2:2][NH:3]/C=[CH:4]/C>>CN(C)C([CH2:1][CH:4](C)C=[NH:3])=[CH2:2]
broken C2-N3; formed C1-C4
reaction energy -31 ± 3 kJ/mol, activation energy 171 ± 3 kJ/mol

C/C=C/NCC(=[CH2:1])[N:2](C)[CH3:3]>>C/C=C/NC/C([CH2:1][CH3:3])=[N:2]\C
broken N2-C3; formed C1-C3
reaction energy -31 ± 3 kJ/mol, activation energy 370 ± 3 kJ/mol

CC(C)[C:1](O)([OH:2])[C:3](=O)[Cl:4]>>CC(C)[C:1](O)=[O:2].[ClH:4].[O+]#[C-:3]
broken C1-C3, O2-H5, C3-Cl4; formed Cl4-H5
reaction energy -1 ± 3 kJ/mol, activation energy 120 ± 3 kJ/mol

CC(C)[C:1](C(=O)Cl)([OH:2])[OH:3]>>CC(C)[C:1](C(=O)Cl)=[O:2].[OH2:3]
broken C1-O3, O2-H4; formed O3-H4
reaction energy 47 ± 3 kJ/mol, activation energy 190 ± 3 kJ/mol

CC(C)C(O)([OH:1])[C:2](Cl)=[O:3]>>CC(C)[C@]1(O)[O:1][C@:2]1(Cl)[OH:3]
broken O1-H4; formed O1-C2, O3-H4
reaction energy 93 ± 3 kJ/mol, activation energy 229 ± 3 kJ/mol

CC(C)C(O)([OH:1])[C:2](Cl)=[O:3]>>CC(C)[C@]1(O)[O:1][C@@:2]1(Cl)[OH:3]
broken O1-H4; formed O1-C2, O3-H4
reaction energy 91 ± 3 kJ/mol, activation energy 236 ± 3 kJ/mol

OC=[C:1]=C1[CH2:2][O:3]1>>O/C=[C:1]1\C(=[O:3])[CH2:2]1
broken C2-O3; formed C1-C2
reaction energy -86 ± 1 kJ/mol, activation energy 134 ± 9 kJ/mol

C(=C[OH:1])=[C:2]1C[O:3]1>>C(C=[O:1])#[C:2]C[OH:3]
broken O1-H4, C2-O3; formed O3-H4
reaction energy -105 ± 1 kJ/mol, activation energy 143 ± 1 kJ/mol

OC=[C:1]=C1[CH2:2][O:3]1>>O/C=[C:1]1/C(=[O:3])[CH2:2]1
broken C2-O3; formed C1-C2
reaction energy -86 ± 1 kJ/mol, activation energy 143 ± 8 kJ/mol

C([OH:1])=[C:2]=C1CO1>>C(=[O:1])/[CH:2]=C1/CO1
broken O1-H3; formed C2-H3
reaction energy -113 ± 1 kJ/mol, activation energy 170 ± 1 kJ/mol

O[CH:1]=C=[C:2]1C[O:3]1>>O[CH:1]1C#[C:2]C[O:3]1
broken C2-O3; formed C1-O3
reaction energy 136 ± 1 kJ/mol, activation energy 205 ± 1 kJ/mol

C(=C[OH:1])=[C:2]1O[CH2:3]1>>C(C=[O:1])#[C:2]O[CH3:3]
broken O1-H4, C2-C3; formed C3-H4
reaction energy -53 ± 1 kJ/mol, activation energy 224 ± 1 kJ/mol

C[C:1]1=C(N)[O:2][C:3](=O)[CH:4](C)C1>>C[CH:1](C[C:4](C)=[C:3]=O)C(N)=[O:2]
broken O2-C3, C4-H5; formed C1-H5
reaction energy 34 ± 3 kJ/mol, activation energy 242 ± 3 kJ/mol

CC1=C(N)[O:1][C:2](=O)[CH:3](C)[CH2:4]1>>CC(C(N)=[O:1])=[CH2:4].C[CH:3]=[C:2]=O
broken O1-C2, C3-C4
reaction energy 130 ± 3 kJ/mol, activation energy 255 ± 3 kJ/mol

CC1=C(N)[O:1][C:2](=O)C(C)[CH2:3]1>>C/C(C(N)=[O:1])=[CH:3]/C(C)[CH:2]=O
broken O1-C2, C3-H4; formed C2-H4
reaction energy 27 ± 3 kJ/mol, activation energy 285 ± 3 kJ/mol

CC1=C(N)OC(=[O:1])[CH:2](C)C1>>CC1=C(N)OC([OH:1])=[C:2](C)C1
broken C2-H3; formed O1-H3
reaction energy 78 ± 3 kJ/mol, activation energy 323 ± 3 kJ/mol

CC/C(=C/[CH3:1])C(N(C)N)=[NH:2]>>CC/C(C=[CH2:1])=C(\N(C)N)[NH2:2]
broken C1-H3; formed N2-H3
reaction energy 52 ± 3 kJ/mol, activation energy 216 ± 3 kJ/mol

C/C=C(/CC)C(=N)[N:1]([CH3:2])[NH2:3]>>C/C=C(/CC)C(=N)[N:1]=[CH2:2].[NH3:3]
broken N1-N3, C2-H4; formed N3-H4
reaction energy -4 ± 3 kJ/mol, activation energy 285 ± 3 kJ/mol

CC/C(=[CH:1]/C)[C:2](=N)[N:3](N)[CH3:4]>>CCC([CH2:1]C)=[C:2]=N.N[N:3]=[CH2:4]
broken C2-N3, C4-H5; formed C1-H5
reaction energy 133 ± 3 kJ/mol, activation energy 310 ± 3 kJ/mol

CC/[C:2](C(N(C)N)=[NH:3])=[CH:1]/C>>CC[C:2]1([CH2:1]C)C(N(C)N)=[N:3]1
broken N3-H4; formed C1-H4, C2-N3
reaction energy 97 ± 3 kJ/mol, activation energy 363 ± 9 kJ/mol

CO[CH:1]([SiH3:2])[Cl:3]>>CO[CH2:1][SiH2:2][Cl:3]
broken C1-Cl3, Si2-H4; formed C1-H4, Si2-Cl3
reaction energy -143 ± 1 kJ/mol, activation energy 149 ± 1 kJ/mol

CO[CH:1]([SiH3:2])[Cl:3]>>CO[CH:1]=[SiH2:2].[ClH:3]
broken C1-Cl3, Si2-H4; formed Cl3-H4
reaction energy 154 ± 1 kJ/mol, activation energy 225 ± 2 kJ/mol

[SiH3][CH:3]([O:2][CH3:1])[Cl:4]>>[CH3:1][Cl:4].[SiH3][CH:3]=[O:2]
broken C1-O2, C3-Cl4; formed C1-Cl4
reaction energy 54 ± 2 kJ/mol, activation energy 322 ± 2 kJ/mol

ClC(O[CH3:1])[SiH3:2]>>ClC1O[CH2:1][SiH2:2]1.[H:3][H:4]
broken C1-H3, Si2-H4; formed C1-Si2, H3-H4
reaction energy 134 ± 1 kJ/mol, activation energy 366 ± 2 kJ/mol

CO[CH:1](Cl)[SiH3:2]>>CO[C:1](Cl)=[SiH2:2].[H:3][H:4]
broken C1-H3, Si2-H4; formed H3-H4
reaction energy 234 ± 1 kJ/mol, activation energy 396 ± 1 kJ/mol